Loss of ethanol: 4 computed examples (gas phase, no zero-point energy; products apart; closed-shell steps only; ±0.03 eV)

(reaction energy, barrier; eV)
CCOC(N)(C=N)CC>>CCC(N)=C=N.CCO  +1.33  3.02
C[BH2-]/[O+]=C\CCCO>>C=COBC.CCO  -0.85  2.79
CCOP(C)C(C)=O>>C=PC(C)=O.CCO  +1.69  2.78
C=CC(C)(N=C)OCC>>C=CC(=C)N=C.CCO  +0.65  2.93